Calculated reactions, lowest barriers found (gas phase, no zero-point energy; products apart; closed-shell steps only)

CNCCN(C)OC(N)=O

| product | barrier (eV) | reaction energy (eV) | kind |
|---|---|---|---|
| C/N=C\CNC.NC(=O)O | 1.70 ± 0.03 | -0.92 ± 0.03 |  |
| C=NCCNC.NC(=O)O | 1.73 ± 0.03 | -1.00 ± 0.03 |  |
| CNCCN(C)OC(=N)O | 2.36 ± 0.03 | +0.64 ± 0.03 | [1,3] hydrogen shift |
| C=CNC.CNOC(N)=O | 4.32 ± 0.03 | +0.59 ± 0.03 |  |

* * *

C=C[C@@H]1C[C@H]([SiH3])PC[C@H]1CC

| product | barrier (eV) | reaction energy (eV) | kind |
|---|---|---|---|
| C=C[C@@H]1CC=PC[C@H]1CC.[SiH4] | 3.05 ± 0.03 | +1.30 ± 0.03 |  |
| CC[C@@H]1CP2[C@H](C)[C@@H]1C[C@@H]2[SiH3] | 3.20 ± 0.04 | -0.83 ± 0.03 |  |
| C=C=CCC([SiH3])PCCCC | 3.83 ± 0.09 | +1.47 ± 0.03 |  |